Calculated relative energies of isomers, kcal/mol (electronic energies, gas phase; best shapes found; ±0.7 kcal/mol)

N/C(C=O)=C/O < O/C=C1/NC1O < N=C1[C@@H](O)[C@H]1O
0.0, 34.9, 37.7

CCC1C=CSC1(C)C < C/C=C1\CCSC1(C)C < C/C=C1/CCSC1(C)C < C=C(C)C1(CC)CCS1 < CCC(CC=S)=C(C)C < C=C(C)/C(=C\CS)CC < CC[C@@]12C[C@@H](S1)C2(C)C
0.0, 1.3, 3.2, 16.4, 19.0, 19.1, 39.8